Calculated reaction energies (electronic energies, gas phase; products apart; closed-shell steps only; ±0.02 eV)

N=C1OCSC1=S

| product | reaction energy (eV) |
|---|---|
| C=O.[NH+]#CC(=S)[S-] | 2.42 |
| C=S.N=C([O-])C#[S+] | 3.18 |
| N=c1oc[s+][c-]1S | 1.28 |
| Nc1oc[s+]c1[S-] | 0.77 |